[R]C=O with hydroxyborane: computed barriers for 6 substituents R (electronic energies, gas phase; relative to separate molecules; lowest routes found; from a machine-learned potential, ±0.5 kcal/mol)

R = trifluoromethoxy: BO.O=COC(F)(F)F → BOC(O)OC(F)(F)F

barrier relative to R = H, reaction energy (kcal/mol)
R = H, 0, -14
R = ethynyl, 5, -9
R = carbamoyl, 2, -12
R = trifluoromethoxy, 3, -4
R = propargyl, -1, -12
R = difluoromethyl, 3, -15
(R = H: 17 kcal/mol)